Calculated reaction path (electronic energies, gas phase; ±0.4 kcal/mol)

C#C/C=C/CC=O → C#CC(C=C)C=O ([1,3] shift of a group)

Start (Å)
C 0.8 -0.8 -0.0
C 0.1 0.3 -0.3
C -1.2 0.3 -1.0
C -2.3 0.8 -0.0
O -3.3 0.3 0.2
C 2.1 -0.8 0.6
C 3.2 -0.8 1.2
H 0.5 -1.7 -0.4
H 0.5 1.3 0.1
H -1.5 -0.7 -1.3
H -1.2 1.0 -1.8
H -2.1 1.8 0.4
H 4.1 -0.8 1.7

Saddle point (Å), 62.9 kcal/mol above the start
C 0.4 -0.7 0.0
C 0.2 0.4 -0.9
C -1.0 0.5 -1.6
C -1.4 0.2 0.4
O -2.2 -0.6 0.5
C 1.5 -0.6 0.9
C 2.4 -0.5 1.7
H -0.0 -1.7 -0.1
H 0.7 1.3 -0.7
H -1.6 -0.3 -1.9
H -1.2 1.5 -2.1
H -1.1 1.1 0.9
H 3.2 -0.4 2.4

Product (Å), +4.9 kcal/mol from the start
C -0.1 -0.4 0.2
C -0.1 0.6 -0.9
C -0.5 0.4 -2.1
C -1.2 -0.0 1.2
O -2.2 -0.6 1.3
C 1.2 -0.5 0.9
C 2.2 -0.5 1.5
H -0.4 -1.4 -0.3
H 0.3 1.6 -0.6
H -0.9 -0.5 -2.4
H -0.5 1.2 -2.9
H -1.0 0.8 1.8
H 3.1 -0.6 2.0

Changing bonds at start, saddle and product (Å; atoms numbered as listed): C3-C4 1.51, 2.06, 3.42; C1-C4 3.52, 2.06, 1.53